Isomers, calculated energies in kcal/mol (gas phase, electronic energies; best shapes found)

C=C1CCC(=O)NC1 < C[C@]12CN=C(O)[C@H]1C2 < C=C1CC=C(O)NC1 < CC12CC=C(O)N1C2 < C=C(CN)CC=C=O < C=C1CC=C([OH2+])[N-]C1
0.0, 16.4 ± 0.6, 22.0 ± 0.6, 33.3 ± 0.6, 36.4 ± 0.6, 88.2 ± 0.6

---

O=C1COCC1O < C=C(O)C(O)C=O < OC1=C(O)COC1 < C=C(O)C1(O)CO1
0.0, 4.4 ± 0.3, 11.1 ± 0.3, 19.0 ± 0.3

---

O=C1[C@@H]2C=NS[C@H]1C2 < O=C=CC/C=C\N=S < C=CC1=CC(N=S)O1 < S=N[C@H]1OC2=CC[C@H]21
0.0, 29.5 ± 2.1, 52.0 ± 2.1, 92.0 ± 2.1

---

C=CC/C(=C\S)NC < CCCC(=C=S)NC < CN[C@]1(C=S)C[C@H]1C
0.0, 4.9 ± 0.6, 5.2 ± 0.6

---

C=C1SNCC1C < C[C@H]1C=N[C@]1(C)S < CC1=[N+]([S-])CC1C < C[C@H]1CN2S[C@]12C
0.0, 10.4 ± 0.5, 13.8 ± 0.5, 22.5 ± 0.5

---

C[C@]1(N)CSC[C@@H]1N < CSCC(N)C(C)=N < C=C(N)C(N)CSC < CSC[C@H]1N[C@@]1(C)N < C=C([NH3+])[C-](N)CSC
0.0, 12.9 ± 0.6, 17.5 ± 0.6, 27.5 ± 0.6, 70.1 ± 0.6